Calculated barriers (gas phase, no zero-point energy; from a machine-learned potential)

reaction, barrier (kJ/mol)
NC(O)(S)OO>>NC(=O)OO.S  130 ± 2
NC(O)(S)OO>>NC(O)=S.OO  139 ± 2
NC(O)(S)OO>>NC(O)=S.[O-][OH2+]  143 ± 2
NC(O)(S)OO>>NC(=S)OO.O  149 ± 2
NC(O)(S)OO>>N=C(O)S.OO  206 ± 2
CC(N)(F)C(C)(C)Cl>>C=C(N)C(C)(C)Cl.F  180 ± 2
CC(N)(F)C(C)(C)Cl>>CC(=N)C(C)(C)Cl.F  182 ± 2
CC(N)(F)C(C)(C)Cl>>C=C(C)C(C)(N)F.Cl  230 ± 2
CC(N)(F)C(C)(C)Cl>>CC(C)(C)C(=N)F.Cl  265 ± 2
CC(N)(F)C(C)(C)Cl>>C=C(F)C(C)(C)Cl.N  320 ± 2
CC(N)(F)C(C)(C)Cl>>C.CC(C)(Cl)C(=N)F  399 ± 9
CC(N)(F)C(C)(C)Cl>>CC(=N)F.CC(C)Cl  445 ± 2
C[C@H]1N[C@@]1(C)C(=O)COCS>>C=CN/C(C)=C(\O)COCS  172 ± 3
C[C@H]1N[C@@]1(C)C(=O)COCS>>C=S.C[C@H]1N[C@@]1(C)C(=O)CO  178 ± 3
C[C@H]1N[C@@]1(C)C(=O)COCS>>C=C(O)[C@]1(C)N[C@@H]1C.O=CS  259 ± 3
C[C@H]1N[C@@]1(C)C(=O)COCS>>C[C@H]1N[C@@H]1C.O=C=COCS  380 ± 3